Calculated reaction path (electronic energies, gas phase; ±0.02 eV)

CC1=NSCCCO1 → C/C([O-])=N/[S+]1CCC1 ([1,4] shift of a group)

17
reactant, positions in Å
C 2.20 -1.07 -1.22
C 1.06 -0.70 -0.33
N 0.95 -1.21 0.83
S -0.17 -0.79 2.02
C -0.65 0.91 1.64
C -1.58 1.04 0.45
C -1.15 0.12 -0.67
O 0.25 0.23 -0.94
H 1.83 -1.55 -2.12
H 2.72 -0.16 -1.52
H 2.88 -1.73 -0.70
H 0.27 1.48 1.48
H -1.11 1.28 2.56
H -2.60 0.78 0.73
H -1.59 2.08 0.10
H -1.39 -0.91 -0.43
H -1.64 0.38 -1.61

17
transition state, 2.33 eV above the reactant
C 2.46 -0.83 -1.29
C 1.23 -0.57 -0.46
N 1.22 -1.10 0.76
S -0.22 -0.97 1.54
C -0.72 0.79 1.64
C -1.63 1.10 0.45
C -1.71 -0.16 -0.36
O 0.30 0.10 -0.98
H 2.18 -1.45 -2.14
H 2.86 0.10 -1.68
H 3.21 -1.34 -0.70
H 0.19 1.39 1.65
H -1.20 0.90 2.61
H -2.63 1.40 0.77
H -1.22 1.90 -0.15
H -2.29 -0.98 0.05
H -1.76 -0.09 -1.43

17
product, +0.65 eV relative to the reactant
C 2.78 -1.02 -1.01
C 1.48 -0.44 -0.53
N 0.92 -1.17 0.49
S -0.51 -0.70 1.03
C -0.77 1.10 1.33
C -2.14 0.98 0.64
C -1.78 -0.25 -0.22
O 0.99 0.56 -1.05
H 2.56 -1.77 -1.77
H 3.38 -0.23 -1.47
H 3.32 -1.50 -0.20
H -0.06 1.65 0.73
H -0.73 1.37 2.37
H -2.92 0.73 1.36
H -2.44 1.85 0.08
H -2.53 -1.02 -0.37
H -1.27 0.03 -1.13

Bond lengths, start to saddle to product (Å; atoms in order): C7-O8 1.43, 2.11, 3.00; S4-C7 3.01, 2.54, 1.84